Ring closure (ring of 4), calculated barrier and reaction energy (gas phase, no zero-point energy; from a machine-learned potential, ±2 kJ/mol)

(barrier, reaction energy; kJ/mol)
C=CC(Br)=C=C1CO1 | BrC1=CC/C1=C1/CO1 | 152 | -24
C=NC(=C=C[SiH2]C(C)O)NC | CNC1=NC/C1=C/[SiH2]C(C)O | 92 | -80
C=C=C(N)/C(O)=C(\C)SC | C=C1C(N)=C(O)C1(C)SC | 146 | -29
O=C=C(Cl)C=S | O=C1SC=C1Cl | 9 | -25
C/C=N\C=C=C(C)CC | CC/C(C)=C1\C=NC1C | 150 | -42
CN(C)C(=N)C#CN | C[N+]1(C)C([NH-])=C=C1N | 206 | +184
C=C=CC1=CC(CO)OC1 | C=C1C=C2CO[C@@H](CO)[C@@H]12 | 179 | +48
C/C(=C/N=O)[SiH](C)C | C[SiH](C)C1(C)C=NO1 | 132 | +1
C[C@@H](S)S[C@H](N)C#CF | C[C@@H](S)S[C@H]1[C-]=C(F)[NH2+]1 | 192 | +159
C=C=C(F)/C(=C\CC)C(=C)Cl | C=C=C(F)C1=C(Cl)CC1CC | 157 | +10
C=C/C(N)=C\OC | COC1CC=C1N | 211 | +21
C=C(S)/C=N/C(C)N | CC(N)N1C=C(S)C1 | 224 | +96